Calculated relative energies of isomers, kcal/mol (gas phase, no zero-point energy; best shapes found)

| isomer | energy |
|---|---|
| CC(C)(COC=N)NC(=O)O | 0.0 |
| CC(C)(NC=O)C(O)OC=N | 10.9 ± 0.8 |
| CC1(C)N[C@@H](O)O[C@@H]1OC=N | 22.4 ± 0.8 |

---

| isomer | energy |
|---|---|
| C/C(N=O)=C1/CCC(F)=C1Cl | 0.0 |
| C=C/C(F)=C(Cl)\C=C(/C)N=O | 18.2 ± 0.8 |
| CC1=NO/C1=C(\Cl)C1(F)CC1 | 27.9 ± 0.8 |
| CC(=C=C(Cl)C1(F)CC1)N=O | 44.8 ± 0.8 |
| O/N=C1\C\C1=C(/Cl)C1(F)CC1 | 46.8 ± 0.8 |
| O/N=C1\C\C1=C(\Cl)C1(F)CC1 | 48.7 ± 0.8 |

---

| isomer | energy |
|---|---|
| C[C@@H]1CC(O)=C[C@H](C)C1 | 0.0 |
| C/C=C\C(=O)CC(C)C | 10.7 ± 0.4 |
| C/C=C\C(O)=C/C(C)C | 22.5 ± 0.4 |
| CC=C=C(O)CC(C)C | 34.9 ± 0.4 |

---

| isomer | energy |
|---|---|
| O=C1C=C(F)C=P1 | 0.0 |
| O=C1C=PC=C1F | 1.5 ± 0.5 |
| O=C=C1P=CC1F | 19.6 ± 0.5 |
| O=C=C1PC=C1F | 20.1 ± 0.5 |
| O=C1C2C(F)=CP12 | 29.6 ± 0.5 |

---

| isomer | energy |
|---|---|
| CCC#COCC | 0.0 |
| C/C=[O+]\[C-]=C\CC | 38.1 ± 0.3 |
| C/C=[O+]/[C-]=C/CC | 41.5 ± 0.3 |

---

| isomer | energy |
|---|---|
| C=CC(F)=C=CF | 0.0 |
| CC=C=C=C(F)F | 4.9 ± 0.5 |
| C/C=C(\F)C#CF | 11.9 ± 0.5 |

---

| isomer | energy |
|---|---|
| C=C[Si@@H](F)OC[C@@H](Br)CC | 0.0 |
| CO[C@H]1CC[Si@@H](F)C[C@@H]1Br | 17.0 ± 0.7 |
| COC[C@]1(Br)CC[Si@@H](F)C1 | 18.8 ± 0.7 |
| CO[C@H]1[C@@H](C)[Si@@H](F)C[C@@H]1Br | 21.2 ± 0.7 |
| C=C[Si@@H](F)C[C@H](Br)COC | 38.7 ± 0.7 |

---

| isomer | energy |
|---|---|
| O=CC12CCS(=O)C1C2 | 0.0 |
| CC1C=C=CCS1(=O)=O | 26.3 ± 0.7 |
| C#CCCS(=O)(=O)C=C | 27.7 ± 0.6 |
| O=S12=CCC=C(CC1)O2 | 57.5 ± 0.6 |
| C#CCC=S(=O)(O)C=C | 76.3 ± 0.6 |
| C#CCCS(=O)(O)=C=C | 85.8 ± 0.6 |
| C=C=COS(=C)(=O)C=C | 86.5 ± 0.6 |

---

| isomer | energy |
|---|---|
| CC1=NC[Si@@H](C)SN(C)[C@H]1C | 0.0 |
| C=N/C(C)=C(/C)[SiH](C)N(C)S | 11.3 ± 0.8 |
| CC1=NC[Si@@H](C)[C@@]1(C)N(C)S | 17.6 ± 0.8 |
| C=C1NC[Si@@H](C)[C@@]1(C)N(C)S | 24.4 ± 0.8 |

---

| isomer | energy |
|---|---|
| O=C=C1CC[SiH2]SCN1 | 0.0 |
| O=CC1(NC=S)CC[SiH2]1 | 9.9 ± 0.6 |
| O=C=C(CC[SiH3])NC=S | 23.4 ± 0.6 |
| O=C=C(CC[SiH3])/N=C/S | 31.4 ± 0.6 |
| N=CSOC#CCC[SiH3] | 74.8 ± 0.6 |